Easiest reactions found, calculated (gas phase, electronic energies)

reaction, barrier, reaction energy (kcal/mol)
Cc1ccc([C@H]2O[C@H]2Cl)cc1 >> Cc1ccc(C(Cl)C=O)cc1  35.0 ± 0.8  -17.5 ± 0.8
Cc1ccc([C@H]2O[C@H]2Cl)cc1 >> CC12C=CC(=COC1Cl)C=C2  97.6 ± 2.2  60.7 ± 0.8
Cc1ccc([C@H]2O[C@H]2Cl)cc1 >> CC1=C=CC([C@H]2O[C@H]2Cl)=CC1  108.2 ± 0.8  75.2 ± 0.8